Addition, calculated barrier (gas phase, no zero-point energy; relative to separate molecules; closed-shell steps only; from a machine-learned potential)

(barrier; kcal/mol)
C/C=N/C.Cl | CNC(C)Cl | 5.3 ± 0.4
C=NCS(C)(=O)=O.C=P | C=NC=S(C)(=O)OPC | 38.4 ± 0.7
C1=CCC=C1.C=NC | CNCC1C=CC=C1 | 21.0 ± 0.6
C#N.C/N=C/OC(F)(F)F | C=N/C(=N\C)OC(F)(F)F | 100.5 ± 0.8
C=COC.C=NCCCl | CO/C=C\CNCCCl | 76.9 ± 0.6
C/N=C/C1CO1.C=CO | CN[C@H](CC=O)[C@H]1CO1 | 16.2 ± 0.6
NC(O)S.O/C(F)=C\OP | N[C@H](O)S[C@](O)(F)COP | 43.5 ± 0.7
C=NCCCl.c1ccoc1 | ClCC/N=C\C1C=CCO1 | 53.8 ± 0.7
C/N=C/[SiH3].Nc1ccccc1 | C/N=C(/[SiH3])C1(N)C=CCC=C1 | 60.3 ± 0.8
C=NCc1ccncc1.Cl | C=NCC1=CC=NCC1Cl | 56.5 ± 0.7
C=NCCCO.Cl | OCCCNCCl | 11.4 ± 0.5
C/N=C\F.C=[N+](C)[O-] | C/N=C(\F)CN(C)O | 31.6 ± 0.6
C/N=C\F.c1c[nH]cn1 | CN[C@H](F)[C@H]1C=NC=N1 | 30.5 ± 0.7
C/N=C/P(C)C.C=P | C=PC(NC)P(C)C | 27.3 ± 0.6
C=COC.C=NCCO | C=N[C@H](CO)[C@@H](C)OC | 81.7 ± 0.7
C=CO.C=NCC(F)F | OCCC/N=C\C(F)F | 37.2 ± 0.6
C=COC(C)Br.C[SiH]1C=NC1 | C[C@H](Br)O[C@@H](C)[C@@H]1N=C[Si@H]1C | 31.6 ± 0.8
C#N.C/N=C/[Si](C)(C)C | C=NC(C=N)[Si](C)(C)C | 34.6 ± 0.6
C/N=C/C(=O)O.C=CC(=C)OC | C=C(CCOC(=O)/C=N/C)OC | 40.8 ± 0.8
C#N.C/N=C/CCl | C=NC(CCl)N=C | 40.0 ± 0.5
C/N=C/CCl.O=CO | CNC(CCl)OC=O | 9.8 ± 0.6
OC1NC=C1Cl.[C-]#[N+]/N=C/C=C | C=CC/N=N\[C]N1C=C(Cl)C1O | 67.7 ± 1.0
C=NCc1ccc(C#N)cc1.O | C=NCc1ccc(C(=N)O)cc1 | 55.5 ± 0.8
C=CC(=C)C.C=NCP(C)C | C=NCP(C)CCCC(=C)C | 86.7 ± 0.8
C=NCC#N.F | C=NCC(=N)F | 48.9 ± 0.4